Loss of acetone, calculated barrier and reaction energy (gas phase, no zero-point energy; products apart; closed-shell steps only; ±2 kJ/mol)

barrier, reaction energy in kJ/mol
C=C(C)ONC(C)O>>CC(=N)O.CC(C)=O  126  -194
C=C(C)OC(C)(C)OC>>C=C(C)OC.CC(C)=O  184  +23
C=C(C)O/C(=N\[SiH3])NN>>CC(C)=O.NN=C=N[SiH3]  197  +48
CCC(CC)C(C)(C)O>>CC(C)=O.CCCCC  364  +27